Calculated relative energies of isomers, kcal/mol (gas phase, no zero-point energy; best shapes found)

isomer,energy
C=NC#CC(C)CCl,0.0
CNC#C/C(C)=C/Cl,0.4 ± 0.6
CN=C=C=C(C)CCl,0.8 ± 0.6
C=C(C#CNC)CCl,2.2 ± 0.6
C=N[C]/C=C(/C)CCl,6.0 ± 0.6
C=N[C]/C=C(\C)CCl,6.4 ± 0.6
C=C(C)C#CN(C)Cl,28.3 ± 0.6

isomer,energy
C/C=N/C(C)CF,0.0
C=CNC(C)CF,5.7 ± 0.5
C[C@H]1CN1[C@H](C)F,10.2 ± 0.5

isomer,energy
CC[C@]1(Cl)CCC[C@H]1S,0.0
CCC(Cl)(CC)C(C)=S,14.1 ± 0.6
C=C(S)C(Cl)(CC)CC,17.3 ± 0.6
C=C(S)C(C)(CC)CCl,20.8 ± 0.6

isomer,energy
CC#CC(=O)C(C)C,0.0
C=C=CC(=O)C(C)C,1.1 ± 0.3
C=C=C=C(O)C(C)C,18.0 ± 0.3
CC#C[C@]1(O)C[C@@H]1C,21.0 ± 0.3

isomer,energy
CC[C@H]1SB(C)[C@H](C)[Si@@]1(C)Br,0.0
CCC1[S+]2C(C)[B-]2(C)[Si]1(C)Br,36.3 ± 0.8
CC[C@H]1SCCB(C)[Si@@]1(C)Br,38.3 ± 0.8
C=CB(C)[Si@](C)(Br)[C@@H](S)CC,55.7 ± 0.8
C=[Si](Br)[B-]1(C)C(C)[S+]1CCC,74.5 ± 0.8

isomer,energy
C=C(C)C1C[SiH2]CCS1,0.0
C=C(C)/C=C/[SiH2]CCS,14.9 ± 0.6
C=C[SiH2]CC(S)C(=C)C,20.4 ± 0.6